Calculated relative energies of isomers, kcal/mol (gas phase, electronic energies; best shapes found; ±0.7 kcal/mol)

| isomer | energy |
|---|---|
| CCSN/N=C(/C)C1=NC1 | 0.0 |
| CCS/N=N/C(C)=C1/CN1 | 3.0 |
| CCSN1N=C(C)C12CN2 | 3.3 |
| CCS/N=N/[C@@]1(C)[C@@H]2CN21 | 13.7 |
| CCS[N-]/N=C(\C)C1=C[NH2+]1 | 41.1 |

| isomer | energy |
|---|---|
| C=C1CCN(C)C(=O)CN1 | 0.0 |
| CN1CCC2=NCC1(O)C2 | 39.5 |
| CN1CCC2=CC1(O)CN2 | 56.0 |